Isomers, calculated energies in kcal/mol (electronic energies, gas phase; best shapes found; from a machine-learned potential, ±0.6 kcal/mol)

C=C(CCN)C(=N)F  0.0
NCCC1=C(F)NC1  28.0
F[C@@]12NCC[C@H]1CN2  28.3
NCC[C@@]12CN1[C@H]2F  39.4